Loss of bromide, calculated (gas phase, no zero-point energy; closed-shell steps only; from a machine-learned potential, ±0.7 kcal/mol)

(barrier; kcal/mol)
C=C(OCC)C(N)(Br)OC | C=C(OCC)C(=N)[OH+]C.[Br-] | 62
CN1OC[C@@](S)(Br)[C@@]1(C)N | CNO/C=C(/S)C(C)=[NH2+].[Br-] | 63
CCC(CBr)CCC=N | C=C(CC)CCC=[NH2+].[Br-] | 64
O=C1C=C([B-](O)(O)Br)C(=O)O1 | O=C1OC(O)=C=C1B(O)O.[Br-] | 87